Ring closure (ring of 6), calculated (gas phase, electronic energies; closed-shell steps only)

barrier, reaction energy in kcal/mol
CC#CC#CC1=CC1 → CC1=C=C=C=C2CC12: 72.7 ± 0.3, 48.4 ± 0.3
C=NC#CC(=C)O → OC1=C=C=NCC1: 51.2 ± 0.6, 13.2 ± 0.5
C/C(N=C=N)=N/C(=O)O → Cc1nc(O)oc(=N)n1: 5.9 ± 0.6, -6.5 ± 0.6
CNC(/C=C\F)=N/C=O → CNC1=CC(F)OC=N1: 21.0 ± 0.6, -6.2 ± 0.6
O=C=N/C(SC#CCl)=C(/Cl)Br → [O-]C1=N/C(=C(/Cl)Br)[S+]=C=C1Cl: 28.9 ± 0.8, 25.0 ± 2.1